Computed reactant, transition state and product (gas phase, electronic energies; ±0.6 kcal/mol)

CCC(CO)C(=O)Br → Br.CCC(=C=O)CO (loss of hydrogen bromide)

Reactant (Å):
C -1.9 -0.2 1.2
C -1.1 0.5 0.1
C 0.4 0.0 0.0
C 1.2 0.9 -0.9
O 2.5 1.0 -0.6
C 0.4 -1.4 -0.4
O -0.4 -2.1 -0.9
Br 2.2 -2.2 -0.2
H -1.5 -0.1 2.2
H -2.9 0.1 1.2
H -1.9 -1.3 1.0
H -1.1 1.5 0.3
H -1.6 0.3 -0.8
H 0.8 0.1 1.0
H 1.0 0.5 -2.0
H 0.7 1.9 -0.9
H 2.9 0.2 -0.7

Transition state (Å), 34.7 kcal/mol above it:
C -1.8 -0.0 1.4
C -1.0 0.7 0.3
C 0.1 -0.2 -0.3
C 1.1 0.6 -1.3
O 2.0 1.3 -0.5
C -0.3 -1.4 -0.8
O -0.6 -2.4 -1.3
Br 2.7 -1.8 0.5
H -1.1 -0.4 2.2
H -2.5 0.6 1.8
H -2.3 -0.9 1.0
H -0.5 1.5 0.7
H -1.6 1.0 -0.5
H 0.9 -0.6 0.5
H 1.6 -0.2 -1.9
H 0.5 1.3 -1.9
H 2.6 0.6 -0.1

Product (Å), at 25.2 kcal/mol:
C -1.7 -0.2 1.3
C -0.9 0.7 0.4
C -0.1 -0.1 -0.6
C 0.9 0.6 -1.6
O 1.9 1.3 -0.8
C -0.3 -1.4 -0.9
O -0.4 -2.5 -1.0
Br 2.4 -1.1 1.8
H -1.2 -0.9 1.8
H -2.3 0.4 2.0
H -2.5 -0.8 0.6
H -0.2 1.2 1.0
H -1.5 1.4 -0.2
H 1.3 -0.9 0.9
H 1.3 -0.0 -2.3
H 0.3 1.4 -2.1
H 2.5 0.7 -0.4

Bond lengths, start to saddle to product (Å; atoms in order): C3–H14 1.09, 1.14, 2.21; C6–Br8 1.99, 3.28, 3.79; Br8–H14 2.94, 2.15, 1.43


CC1(CN)CCOCS1 → C=C(CN)CCOCS

Reactant (Å):
C 1.5 -0.3 -0.5
C 0.2 -0.2 0.3
C 0.5 -0.3 1.8
N 1.3 0.8 2.3
C -0.6 1.1 0.0
C -1.6 0.9 -1.1
O -1.1 0.1 -2.2
C -1.1 -1.3 -1.9
S -0.9 -1.6 -0.1
H 2.1 0.6 -0.2
H 2.0 -1.2 -0.3
H 1.3 -0.2 -1.6
H -0.5 -0.3 2.3
H 1.0 -1.3 2.0
H 1.2 0.9 3.3
H 2.2 0.7 2.0
H -1.1 1.4 0.9
H 0.1 1.9 -0.3
H -1.8 1.9 -1.6
H -2.5 0.5 -0.7
H -2.1 -1.7 -2.1
H -0.4 -1.7 -2.5

Transition state (Å), 63.9 kcal/mol above it:
C 1.8 -0.2 -0.2
C 0.6 0.2 0.4
C 0.2 -0.3 1.8
N 0.7 0.7 2.8
C -0.3 1.3 -0.1
C -1.4 0.8 -1.0
O -0.9 0.2 -2.2
C -1.2 -1.2 -2.2
S -0.4 -2.2 -0.9
H 2.2 0.5 -0.9
H 2.5 -0.7 0.4
H 1.3 -1.1 -0.8
H -0.8 -0.4 1.9
H 0.7 -1.3 1.9
H 0.3 0.5 3.7
H 1.7 0.7 2.8
H -0.7 1.9 0.7
H 0.4 2.0 -0.8
H -2.0 1.7 -1.3
H -2.0 0.1 -0.4
H -2.2 -1.4 -2.1
H -0.8 -1.6 -3.2

Product (Å), at 13.5 kcal/mol:
C 2.4 0.9 -0.1
C 1.2 0.7 0.4
C 0.9 -0.3 1.4
N 0.1 0.3 2.5
C 0.0 1.5 -0.2
C -1.1 0.6 -0.6
O -0.7 -0.3 -1.6
C -1.6 -1.2 -2.0
S -1.9 -2.5 -0.8
H 2.7 1.6 -0.9
H 3.3 0.4 0.3
H -0.8 -3.1 -1.0
H 0.3 -1.1 1.0
H 1.8 -0.8 1.7
H -0.2 -0.4 3.2
H 0.7 0.9 3.0
H -0.3 2.2 0.6
H 0.4 2.1 -1.0
H -2.0 1.2 -1.0
H -1.5 0.0 0.2
H -2.6 -0.7 -2.1
H -1.3 -1.6 -2.9

Bond lengths, start to saddle to product (Å; atoms in order): C1–H12 1.09, 1.19, 5.24; C2–S9 1.83, 2.90, 4.64; S9–H12 2.98, 1.97, 1.34